Calculated start, saddle point and product (electronic energies, gas phase; ±0.6 kcal/mol)

C[C@@H]1C(F)=CO[C@@H]2P[C@@H]21 → C[C@@H]([C@@H]1C=P1)[C@@H](F)C=O

Start (Å)
C 0.27 -0.92 -1.73
C -0.38 0.07 -0.76
C 0.57 1.11 -0.30
F 1.34 1.67 -1.26
C 0.68 1.58 0.94
O -0.04 1.13 2.01
C -0.80 -0.03 1.81
P 0.04 -1.70 1.59
C -0.99 -0.61 0.45
H 0.62 -0.41 -2.62
H 1.11 -1.42 -1.26
H -0.46 -1.67 -2.03
H -1.19 0.57 -1.29
H 1.37 2.37 1.21
H -1.64 -0.02 2.48
H 1.25 -1.10 1.19
H -1.98 -1.02 0.28

Saddle point (Å), 41.2 kcal/mol above the start
C 0.03 -0.89 -1.81
C -0.34 0.01 -0.64
C 0.90 0.69 -0.09
F 1.72 1.26 -1.03
C 0.64 1.61 1.00
O -0.19 1.28 1.90
C -0.79 -0.24 1.90
P 0.24 -1.67 1.70
C -0.92 -0.79 0.52
H 0.43 -0.31 -2.64
H 0.77 -1.63 -1.50
H -0.86 -1.42 -2.16
H -1.06 0.77 -0.96
H 1.29 2.46 1.19
H -1.61 -0.09 2.58
H 1.43 -0.16 0.46
H -1.88 -1.25 0.29

Product (Å), 12.4 kcal/mol from the start
C 0.01 -0.82 -1.78
C -0.33 -0.04 -0.51
C 0.90 0.68 0.01
F 1.65 1.21 -1.03
C 0.61 1.86 0.92
O -0.42 2.01 1.53
C -0.88 -0.80 1.98
P 0.14 -2.07 1.68
C -0.93 -1.00 0.52
H 0.33 -0.16 -2.58
H 0.81 -1.54 -1.58
H -0.86 -1.38 -2.11
H -1.09 0.71 -0.74
H 1.44 2.59 0.98
H -1.32 -0.15 2.71
H 1.55 -0.01 0.55
H -1.82 -1.48 0.12

Bond lengths, start to saddle to product (Å; atoms in order): O6–C7 1.40, 1.63, 2.89; P8–H16 1.41, 2.28, 2.74; C3–H16 2.75, 1.15, 1.10


C=C(C)C(C)/C=C/C → C=C1C[C@@H](C)C[C@@H]1C

Start (Å)
C 0.54 -1.15 1.96
C 0.07 -0.03 1.41
C -1.21 0.59 1.88
C 0.77 0.70 0.28
C 2.24 0.31 0.10
C 0.05 0.55 -1.04
C -0.84 -0.40 -1.34
C -1.48 -0.55 -2.68
H -0.00 -1.64 2.76
H 1.46 -1.62 1.64
H -1.91 0.70 1.06
H -1.67 0.00 2.67
H -1.02 1.60 2.27
H 0.74 1.76 0.54
H 2.80 0.46 1.02
H 2.69 0.91 -0.68
H 2.33 -0.74 -0.19
H 0.34 1.26 -1.81
H -1.12 -1.12 -0.58
H -1.24 -1.52 -3.12
H -1.14 0.22 -3.38
H -2.57 -0.49 -2.61

Saddle point (Å), 67.0 kcal/mol above the start
C 0.24 -1.06 2.15
C 0.01 0.15 1.59
C -1.19 0.92 1.79
C 0.81 0.71 0.44
C 2.13 0.03 0.13
C -0.23 0.68 -0.70
C -0.37 -0.54 -1.42
C -1.30 -0.66 -2.57
H -0.45 -1.46 2.88
H 1.11 -1.63 1.91
H -1.21 0.82 -0.01
H -2.03 0.50 2.33
H -1.14 2.00 1.72
H 1.01 1.76 0.67
H 2.80 0.07 0.99
H 2.62 0.51 -0.71
H 1.99 -1.02 -0.13
H -0.25 1.56 -1.34
H -0.02 -1.46 -0.96
H -0.98 -1.43 -3.28
H -1.40 0.28 -3.11
H -2.31 -0.94 -2.23

Product (Å), -15.7 kcal/mol from the start
C -0.83 -0.95 0.58
C -0.11 0.16 1.32
C 0.08 0.22 2.63
C 0.40 1.18 0.31
C 1.93 1.19 0.26
C -0.21 0.71 -1.02
C -0.34 -0.81 -0.87
C -1.25 -1.46 -1.90
H -1.91 -0.75 0.60
H -0.66 -1.93 1.01
H -1.21 1.13 -1.14
H -0.28 -0.56 3.29
H 0.60 1.05 3.09
H 0.06 2.18 0.57
H 2.35 1.45 1.23
H 2.28 1.91 -0.48
H 2.32 0.21 -0.02
H 0.39 1.00 -1.88
H 0.66 -1.26 -0.94
H -1.33 -2.53 -1.73
H -0.87 -1.31 -2.91
H -2.25 -1.03 -1.85

Changing bonds at start, saddle and product (Å; atoms numbered as listed): C3–H11 1.09, 1.80, 4.09; C1–C7 3.66, 3.66, 1.53; C6–H11 2.88, 1.22, 1.09